Ring opening: 13 computed examples (gas phase, electronic energies; closed-shell steps only)

barrier in kJ/mol
CC1(C#N)C=C[C]O1 | C/C(C#N)=C\C=C=O | 29 ± 2
ClC1COON1 | O=[NH+]C(Cl)C[O-] | 55 ± 9
OC1NC=C1Cl | N=C/C(Cl)=C/O | 81 ± 2
C[C@H]1C[C@@]2(Cl)CN=C12 | C=NC1=C(Cl)CC1C | 124 ± 2
CN(O)C1=NNC1 | C=C(N=N)N(C)O | 142 ± 2
C=C1SC12CC=N2 | C=C/N=C1/SC1=C | 144 ± 2
CNCC1=C2CC12 | C=C1C=C1CNC | 163 ± 2
CCC1(C(=O)F)CN1 | C=[NH+]/C(CC)=C(\[O-])F | 178 ± 2
O=C1N=C[C@H]2C[C@@]12S | [O-]C1=NC=CCC1=[SH+] | 179 ± 9
CC1=NNC=C=C1C(N)O | C#C/C(=C(/C)N=N)C(N)O | 187 ± 3
COC(=O)C1NN1 | CO/C([O-])=C\[NH+]=N | 192 ± 3
CC1NN=C1C(=S)C(=O)Cl | C/C=[NH+]/N=C=C([S-])C(=O)Cl | 206 ± 3
C/C=C/C1=NC[SiH2]N1 | C=N[C-](/C=C/C)[NH+]=[SiH2] | 290 ± 9